Loss of ethylene, calculated barrier and reaction energy (electronic energies, gas phase; products apart; closed-shell steps only; machine-learned potential)

(barrier, reaction energy; kJ/mol)
CCC(O)C(O)=C(C)C | C=C.CC(C)/C(O)=C\O | 280 ± 2 | 134 ± 2
CC/N=C/C(Br)=C(\C)OCC | C=C.CC/N=C/C(Br)C(C)=O | 192 ± 3 | 29 ± 3
CCOC(=C=O)C(C)C | C=C.CC(C)C(=O)C=O | 194 ± 2 | -3 ± 2
C=C[Si](C)(CCCC)CNC | C=C.CCCC/[Si](C)=C/NC | 396 ± 3 | 209 ± 3
CCO/C=C(/C=O)OCC | C=C.CCOC(C=O)C=O | 211 ± 2 | 75 ± 2
C#CCC#COCC | C#CCC=C=O.C=C | 142 ± 1 | -49 ± 2